Addition: 6 computed examples (gas phase, electronic energies; relative to separate molecules; ±0.8 kcal/mol)

barrier in kcal/mol
C=C/C=C/OC.CSC(=O)CC#N | C=CCC(OC)O/C(=C\C#N)SC | 34
CSC(=O)Cc1ccco1.Cl | CSC(=O)CC1=CCC(Cl)O1 | 37
CSC(=O)CC(=O)O.NN | CSC(O)(CC(=O)O)NN | 36
CBC.CSC(=O)CC=O | CSC(CC=O)OB(C)C | 9
C=C/C=C\OC.CSC(=O)CBr | C=CCC(OC)O/C(=C\Br)SC | 39
CSC(=O)CNC(C)=O.c1cc[nH]c1 | CSC(O)(CNC(C)=O)n1cccc1 | 53